Calculated reaction path (gas phase, no zero-point energy; ±3 kJ/mol)

[BH3-]N=[N+]=COc1ccccc1 → BN/N=C\Oc1ccccc1 ([1,2] hydrogen shift)

20
reactant, positions in Å
C 0.4 -0.4 2.4
N 0.9 0.6 1.8
N 1.4 1.5 1.2
O -0.3 -1.3 1.7
C -0.4 -1.2 0.3
C -1.7 -1.1 -0.2
C -1.8 -1.0 -1.6
C -0.6 -1.1 -2.4
C 0.6 -1.3 -1.8
C 0.7 -1.3 -0.4
H 0.5 -0.5 3.4
H -2.5 -1.0 0.4
H -2.7 -0.9 -2.1
H -0.7 -1.1 -3.5
H 1.5 -1.3 -2.4
H 1.7 -1.5 0.1
B 0.7 2.8 0.8
H -0.4 2.9 1.4
H 1.5 3.7 1.1
H 0.6 2.8 -0.4

20
transition state, 22 kJ/mol above the reactant
C 0.4 -0.3 2.5
N 0.9 0.8 2.0
N 1.1 1.3 0.9
O -0.3 -1.3 1.8
C -0.3 -1.2 0.4
C -1.6 -1.0 -0.2
C -1.6 -0.9 -1.5
C -0.5 -1.0 -2.3
C 0.7 -1.1 -1.7
C 0.8 -1.2 -0.3
H 0.5 -0.5 3.5
H -2.4 -0.9 0.5
H -2.6 -0.7 -2.0
H -0.6 -0.9 -3.4
H 1.6 -1.2 -2.3
H 1.8 -1.4 0.1
B 0.3 2.5 0.5
H -0.7 2.8 1.1
H 1.4 2.9 1.0
H 0.5 2.7 -0.7

20
product, -234 kJ/mol relative to the reactant
C 0.6 -0.1 2.4
N 1.3 0.9 2.2
N 0.9 1.7 1.1
O -0.4 -0.7 1.7
C -0.3 -0.8 0.4
C -1.5 -0.7 -0.4
C -1.5 -0.8 -1.7
C -0.3 -1.1 -2.4
C 0.9 -1.3 -1.7
C 0.9 -1.1 -0.3
H 0.8 -0.7 3.3
H -2.4 -0.4 0.2
H -2.4 -0.7 -2.3
H -0.3 -1.2 -3.5
H 1.8 -1.5 -2.1
H 1.8 -1.2 0.3
B -0.3 2.2 0.7
H -1.3 1.8 1.2
H 1.8 2.1 0.7
H -0.3 3.0 -0.2

Changing bonds at start, saddle and product (Å; atoms numbered as listed): B17-H19 1.21, 1.28, 2.09; N3-H19 2.21, 1.70, 1.01